Computed reactions and their energies (electronic energies, gas phase; reactants and products apart; from a machine-learned potential)

Start: CC(C)P[C@]1(F)CC=N[C@H]1N

| product | reaction energy (kcal/mol) |
|---|---|
| CC(C)/P=C1\CC=NC1N.F | 12.7 ± 0.8 |
| CC(C)PC(F)(C=N)CC=N | 16.6 ± 0.8 |


Start: O=C(O)OC1(O)CC1

| product | reaction energy (kcal/mol) |
|---|---|
| O=C(O)O.O=C1CC1 | 22.0 ± 0.3 |
| O=C(O)O.OC1=CC1 | 44.4 ± 0.3 |
| O=C(O)CCC(=O)O | -34.1 ± 0.3 |
| CCC(=O)OC(=O)O | -24.4 ± 0.3 |


Start: C=C=C=CCO.CC1=NCC1S

| product | reaction energy (kcal/mol) |
|---|---|
| C=C(C#CCO)[C@]1(C)NC[C@H]1S | -26.4 ± 0.8 |
| C=C1/C(=C/CO)N2C[C@H](S)[C@]12C | -36.0 ± 0.8 |


Start: NC1C2=C1[SiH2]2.O=C=CC1=CC1

| product | reaction energy (kcal/mol) |
|---|---|
| N[C@@H]1C2=C1[Si@@H]2[C@H]1C/C1=C/C=O | -49.0 ± 0.8 |
| N[C@@H]1C2=C1[Si@H]2C(=O)C=C1CC1 | -43.4 ± 0.8 |